Calculated reaction path (gas phase, no zero-point energy; from a machine-learned potential, ±0.5 kcal/mol)

C=C/C(=C/O)CCl → C=CC(=C)C=O.Cl (loss of hydrogen chloride)

Reactant (Å):
C -0.28 0.20 2.30
C -0.21 -0.57 1.21
C 0.06 -0.09 -0.15
C 0.97 0.87 -0.38
O 1.30 1.38 -1.59
C -0.73 -0.70 -1.26
Cl 0.31 -1.48 -2.53
H -0.18 1.27 2.23
H -0.44 -0.23 3.28
H -0.36 -1.64 1.32
H 1.54 1.31 0.42
H 0.98 0.80 -2.28
H -1.31 0.04 -1.80
H -1.39 -1.48 -0.90

Transition state (Å), 23 kcal/mol above it:
C 0.06 0.06 2.40
C -0.29 -0.56 1.28
C -0.23 0.00 -0.08
C 0.68 1.03 -0.41
O 1.07 1.23 -1.61
C -0.95 -0.53 -1.12
Cl 0.79 -1.27 -2.83
H 0.44 1.08 2.42
H -0.03 -0.44 3.35
H -0.68 -1.57 1.33
H 1.15 1.65 0.34
H 0.93 0.33 -2.21
H -1.15 0.05 -2.01
H -1.54 -1.42 -0.98

Product (Å), at 3 kcal/mol:
C 0.29 0.02 2.45
C -0.50 -0.42 1.46
C -0.38 -0.06 0.05
C 0.45 1.10 -0.33
O 0.91 1.29 -1.44
C -1.05 -0.72 -0.92
Cl 1.40 -0.78 -3.81
H 1.11 0.70 2.27
H 0.13 -0.31 3.46
H -1.29 -1.13 1.70
H 0.63 1.85 0.46
H 1.22 0.08 -2.86
H -0.96 -0.43 -1.95
H -1.70 -1.55 -0.68

Bond lengths, start to saddle to product (Å; atoms in order): O5–H12 0.96, 1.09, 1.89; C6–Cl7 1.81, 2.55, 3.79; Cl7–H12 2.39, 1.71, 1.29


C=C(C)N(F)C(=O)O → CC(C)=NF.O=C=O (loss of carbon dioxide)

Reactant (Å):
O -0.67 2.09 0.41
C 0.62 1.73 0.41
O 1.51 2.48 0.20
N 0.78 0.36 0.77
F 2.12 0.02 0.51
C -0.05 -0.61 0.12
C 0.27 -0.95 -1.30
C -1.08 -1.09 0.83
H -1.24 1.33 0.58
H 0.33 -0.04 -1.91
H 1.24 -1.44 -1.36
H -0.49 -1.61 -1.71
H -1.19 -0.82 1.87
H -1.79 -1.75 0.37

Transition state (Å), 24 kcal/mol above it:
O -0.82 1.98 0.82
C 0.43 1.93 0.68
O 1.31 2.72 0.66
N 0.90 0.44 0.44
F 2.10 0.44 -0.25
C 0.05 -0.49 -0.01
C 0.44 -1.33 -1.19
C -1.21 -0.52 0.61
H -1.30 0.82 0.58
H 0.82 -0.71 -2.00
H 1.23 -2.01 -0.89
H -0.42 -1.90 -1.51
H -1.22 -0.49 1.69
H -1.94 -1.17 0.16

Product (Å), at -31 kcal/mol:
O -0.85 2.91 1.20
C 0.25 3.20 0.97
O 1.34 3.52 0.74
N 0.75 0.52 -0.06
F 2.05 0.37 -0.61
C 0.09 -0.56 -0.21
C 0.63 -1.78 -0.88
C -1.30 -0.54 0.33
H -1.53 0.42 0.78
H 1.04 -1.54 -1.85
H 1.44 -2.20 -0.28
H -0.15 -2.53 -0.99
H -1.40 -1.33 1.08
H -2.01 -0.75 -0.46

Bond lengths, start to saddle to product (Å; atoms in order): O1–H9 0.97, 1.27, 2.61; C2–N4 1.43, 1.58, 2.91; C8–H9 2.43, 1.34, 1.09


O=C(O)NBr → NBr.O=C=O (loss of carbon dioxide)

Reactant (Å):
O -0.02 1.53 -0.40
C 0.57 0.37 -0.03
O 1.73 0.30 0.24
N -0.33 -0.70 -0.08
Br 0.30 -2.30 0.63
H -0.87 1.36 -0.82
H -1.23 -0.50 0.32

Transition state (Å), 35 kcal/mol above it:
O 0.15 1.39 -0.87
C 0.63 0.68 0.08
O 1.53 0.69 0.85
N -0.49 -0.45 0.01
Br 0.10 -2.22 -0.09
H -0.66 0.37 -0.92
H -1.13 -0.39 0.80

Product (Å), at -13 kcal/mol:
O 0.86 1.80 -1.04
C 1.42 1.25 -0.19
O 2.00 0.72 0.66
N -0.91 -0.49 0.15
Br -0.17 -2.23 0.06
H -1.47 -0.42 -0.70
H -1.58 -0.57 0.91

Changing bonds at start, saddle and product (Å; atoms numbered as listed): O1–H6 0.96, 1.30, 3.23; C2–N4 1.40, 1.59, 2.93; N4–H6 2.25, 1.25, 1.02